[1,2] shift of a group: 7 computed examples (electronic energies, gas phase; closed-shell steps only; machine-learned potential)

barrier, reaction energy in kJ/mol
C=C(C)COCON>>C=C(C)COC[NH2+][O-]  465 ± 2  75 ± 2
C/C(O)=C1/CON1S>>C/C(O)=C1/CO[SH]=N1  101 ± 9  -100 ± 2
CC(C)BC(C)O>>C[BH-](C=[OH+])C(C)C  100 ± 2  83 ± 2
CCS[C@H](C)[C@](C)(Cl)PC>>CCSC(C)C(C)=[PH](C)Cl  179 ± 3  27 ± 3
CC[C@]12SC[C@H]1S2>>CC[C-]1C2CS[S+]12  197 ± 9  131 ± 2
CCC[C@H](N)[C@@](N)(F)N=O>>CCCC(N)/[N+]([O-])=C(/N)F  142 ± 3  -15 ± 3
CC1C=CO1>>CC1C=[O+][CH-]1  340 ± 1  204 ± 1